Computed activation energies (electronic energies, gas phase; relative to separate molecules; closed-shell steps only; ±3 kJ/mol)

**C/C(=C/O)C(=S)CN(C)C**
* C/C(C=O)=C(/S)CN(C)C, barrier 31 kJ/mol  ([1,5] hydrogen shift)
* C=C(S)/C(C)=C\O.C=NC, barrier 231 kJ/mol
* CC(C=O)/C([S-])=C\[NH+](C)C, barrier 322 kJ/mol

---

**CBC.N#C/C=C\C#N**
* CB(C)C(C#N)CC#N, barrier 37 kJ/mol  (addition)
* CB(C)/N=C\C=C/C#N, barrier 49 kJ/mol  (addition)
* CB[C@H](C#N)[C@@H](C)C#N, barrier 104 kJ/mol
* CB(C)N=C=CCC#N, barrier 229 kJ/mol

---

**CN/C=C(\CC(C)C)OC**
* C=C(CNC)OC.C=CC, barrier 278 kJ/mol  (loss of propene)
* CNC[C@@]1(OC)C[C@@H](C)C1, barrier 444 kJ/mol

---

**CC(CBr)OP.CO/C=C/[SiH3]**
* CO[C@H](C[SiH3])PO[C@H](C)CBr, barrier 121 kJ/mol  (addition)
* COC[C@H]([SiH3])PO[C@@H](C)CBr, barrier 126 kJ/mol  (addition)
* CO[C@H](C[SiH3])PO[C@@H](C)CBr, barrier 226 kJ/mol  (addition)
* CCCBr.CO/C=C/[SiH2]OP, barrier 292 kJ/mol
* CO[C@H](C[SiH3])[C@@H](Br)[C@@H](C)OP, barrier 335 kJ/mol  (addition)